Lowest calculated barriers found (gas phase, electronic energies; reactants and products apart; closed-shell steps only)

Reactant: C=NNSCC.N=NP1=[NH+]NC=1[O-]
Product: C=NN(NNP1=[NH+]NC=1[O-])SCC
Barrier: 48.1 ± 0.9 kcal/mol
Reaction energy: -3.4 ± 0.9 kcal/mol

Reactant: COC1(Br)CCCC1=N
Product: Br.COC1=CCCC1=N
Barrier: 31.5 ± 0.6 kcal/mol
Reaction energy: 13.6 ± 0.7 kcal/mol

Reactant: COC1(Br)CCCC1=N
Product: CO[C@@H]1C(=N)CC[C@@H]1Br
Barrier: 61.1 ± 0.7 kcal/mol
Reaction energy: 4.4 ± 0.6 kcal/mol

Reactant: COC1(Br)CCCC1=N
Product: CO.N=C1CCC=C1Br
Barrier: 73.8 ± 0.6 kcal/mol
Reaction energy: 15.3 ± 0.7 kcal/mol

Reactant: COC1(Br)CCCC1=N
Product: CCCC(Br)(C#N)OC
Barrier: 97.6 ± 0.6 kcal/mol
Reaction energy: 4.0 ± 0.6 kcal/mol

Reactant: N[C@@H]1N=C=C(F)O[C@H]1O
Product: N#CC(=O)F.N/C=C/O
Barrier: 13.7 ± 0.6 kcal/mol
Reaction energy: -35.7 ± 0.6 kcal/mol

Reactant: N[C@@H]1N=C=C(F)O[C@H]1O
Product: N#C[C@@H](F)O[C@@H](O)C=N
Barrier: 16.0 ± 0.6 kcal/mol
Reaction energy: -43.4 ± 0.6 kcal/mol

Reactant: N[C@@H]1N=C=C(F)O[C@H]1O
Product: N#C[C@]1(F)O[C@@H](O)[C@H]1N
Barrier: 25.4 ± 0.6 kcal/mol
Reaction energy: -50.3 ± 0.6 kcal/mol

Reactant: N[C@@H]1N=C=C(F)O[C@H]1O
Product: N/C=N/C#CF.O=CO
Barrier: 30.8 ± 0.7 kcal/mol
Reaction energy: -8.0 ± 0.6 kcal/mol

Reactant: CC1(C(=O)C=O)CSC1
Product: CC1(/C([O-])=C\O)C=[S+]C1
Barrier: 56.9 ± 2.1 kcal/mol
Reaction energy: 51.1 ± 2.1 kcal/mol

Reactant: CC1(C(=O)C=O)CSC1
Product: C=C(C)C(=O)C=O.C=S
Barrier: 60.7 ± 2.1 kcal/mol
Reaction energy: 28.2 ± 0.6 kcal/mol

Reactant: CC1(C(=O)C=O)CSC1
Product: C=C(C)CSC=O.[C-]#[O+]
Barrier: 63.1 ± 2.1 kcal/mol
Reaction energy: -5.5 ± 0.6 kcal/mol

Reactant: CC1(C(=O)C=O)CSC1
Product: CC1([C]O)CSC1.[C-]#[O+]
Barrier: 64.1 ± 0.6 kcal/mol
Reaction energy: 53.5 ± 0.6 kcal/mol

Reactant: CC1(C(=O)C=O)CSC1
Product: CC(C)(C=S)C(=O)C=O
Barrier: 69.0 ± 2.1 kcal/mol
Reaction energy: 1.3 ± 0.6 kcal/mol

Reactant: CC1(C(=O)C=O)CSC1
Product: C=C1CSC1.O=CC=O
Barrier: 77.1 ± 0.7 kcal/mol
Reaction energy: 33.4 ± 0.6 kcal/mol